Lowest calculated barriers found (gas phase, no zero-point energy; machine-learned potential)

reaction, barrier, reaction energy (kcal/mol)
C=C[C@]12C[C@@]1(N)C[C@H]2C >> C/C=C1\CC(=N)CC1C  23.3 ± 0.6  -33.1 ± 0.6
C=C[C@]12C[C@@]1(N)C[C@H]2C >> C/C=C1\C=C(N)CC1C  35.9 ± 0.7  -36.7 ± 0.6
C=C[C@]12C[C@@]1(N)C[C@H]2C >> C/C=C1\CC(N)=CC1C  58.1 ± 0.7  -31.6 ± 0.6
C=C[C@]12C[C@@]1(N)C[C@H]2C >> C=CC1(C(C)C)CC1=N  97.4 ± 0.7  4.8 ± 0.6
N#CCC/[O+]=C/[SiH3] >> C1#[N+][SiH2]COCC1  17.7 ± 0.5  -33.4 ± 0.5
N#CCC/[O+]=C/[SiH3] >> [CH]OCCC#[N+][SiH3]  40.7 ± 0.5  31.4 ± 0.5
N#CCC/[O+]=C/[SiH3] >> N#CCC/C=[O+]\[SiH3]  67.4 ± 2.1  -33.1 ± 0.5